Easiest reactions found, calculated (gas phase, no zero-point energy; reactants and products apart; from a machine-learned potential)

# CO/C(O)=C\OCSC

| product | barrier (kcal/mol) | reaction energy (kcal/mol) |
|---|---|---|
| CO.CSCOC=C=O | 43.7 ± 0.6 | 22.5 ± 0.6 |
| COC(=O)COCSC | 49.4 ± 0.6 | -30.0 ± 0.6 |
| CSCOC(C)C(=O)O | 71.2 ± 2.1 | -42.6 ± 0.6 |
| C=S.CO/C=C(/O)OC | 77.3 ± 0.6 | 29.3 ± 0.6 |

* * *

# C/N=N\C(=O)Cl.OC1=CN=NC1

| product | barrier (kcal/mol) | reaction energy (kcal/mol) |
|---|---|---|
| C/N=N\[C@](O)(Cl)[C@H]1N=NCC1=O | 18.8 ± 0.8 | -12.1 ± 0.8 |